Computed activation energies (gas phase, electronic energies; relative to separate molecules; closed-shell steps only)

C[C@H:1]([SiH3:2])[C@@H:3](CN)[NH2:4]>>C/[CH:1]=[CH:3]\CN.[SiH3:2][NH2:4]
broken C1-Si2, C3-N4; formed Si2-N4
barrier 47.0 ± 0.5 kcal/mol

C[C@@H:1]([C@H](N)C[NH2:3])[SiH3:2]>>C[CH2:1]C(N)C[NH:3][SiH3:2]
broken C1-Si2, N3-H4; formed C1-H4, Si2-N3
barrier 57.9 ± 0.5 kcal/mol

C[C@H:1]([SiH3])[C@@H:2](CN)[NH2:3]>>C/[C:1]([SiH3])=[CH:2]/CN.[NH3:3]
broken C1-H4, C2-N3; formed N3-H4
barrier 69.1 ± 0.5 kcal/mol

C[C@H]([SiH3])[C@H:1](N)[CH2:2][NH2:3]>>CC([SiH3])[C:1](N)=[CH2:2].[NH3:3]
broken C1-H4, C2-N3; formed N3-H4
barrier 76.0 ± 0.5 kcal/mol

C[C@@H]([C@H](N)[CH2:2][NH2:3])[SiH3:1]>>C[C@@H]([C@H](N)[CH:2]=[NH:3])[SiH3:1].[H:4][H:6]
broken Si1-H4, C2-H5, N3-H6; formed Si1-H5, H4-H6
barrier 78.4 ± 0.5 kcal/mol

CNC(=[CH2:1])[C:2](C)(C)[CH:3](CP)[NH2:4]>>CNC([CH3:1])=[C:2](C)C.PC[CH:3]=[NH:4]
broken C2-C3, N4-H5; formed C1-H5
barrier 47.1 ± 0.8 kcal/mol

C[NH:2]C(=[CH2:1])[C:3](C)(C(N)CP)[CH3:4]>>C/[N:2]=C1\[CH2:1][C@@:3]1(C)[C@@H](N)CP.[CH4:4]
broken N2-H5, C3-C4; formed C1-C3, C4-H5
barrier 98.2 ± 0.8 kcal/mol

C=C(NC)C(C)(C)[CH:1]([NH2:2])[CH2:3]P>>C=C(NC)C(C)(C)[CH:1]=[NH:2].P[CH3:3]
broken C1-C3, N2-H4; formed C3-H4
barrier 103.9 ± 0.8 kcal/mol

C[C@@H]1NCC[C@:3]1([S:2]C=[CH2:1])[OH:4]>>C([CH3:1])=[S:2].CC1NCC[C:3]1=[O:4]
broken S2-C3, O4-H5; formed C1-H5
barrier 36.0 ± 0.7 kcal/mol

C=C[S:1][C@:2]1([OH:3])CCN[C@H]1C>>C=C[SH:1].CC1NCC[C:2]1=[O:3]
broken S1-C2, O3-H4; formed S1-H4
barrier 52.3 ± 0.7 kcal/mol

CS[C:1](F)(C(C)=[NH:4])[CH2:2][NH2:3]>>CS/[C:1](F)=C(\C)[NH2:4].[CH2:2]=[NH:3]
broken C1-C2, N3-H5; formed N4-H5
barrier 51.5 ± 0.6 kcal/mol

CS[C:1](C(C)=N)([F:2])[CH2:3]N>>CS/[C:1](C(C)=N)=[CH:3]/N.[FH:2]
broken C1-F2, C3-H4; formed F2-H4
barrier 53.1 ± 0.7 kcal/mol

CS[C:1](F)(C(C)=[NH:4])[CH2:2][NH2:3]>>CS/[C:1](F)=C(/C)[NH2:4].[CH2:2]=[NH:3]
broken C1-C2, N3-H5; formed N4-H5
barrier 56.8 ± 0.6 kcal/mol

CSC(F)(C[NH2:1])[C:2](C)=[NH:3]>>CS[C@@]1(F)C[NH:1][C@@:2]1(C)[NH2:3]
broken N1-H4; formed N1-C2, N3-H4
barrier 67.6 ± 0.7 kcal/mol

CSC(F)(CN)[C:1]([CH3:2])=[NH:3]>>CSC(F)(CN)[C:1]#[N:3].[CH4:2]
broken C1-C2, N3-H4; formed C2-H4
barrier 111.6 ± 0.7 kcal/mol

Cc1c[c:1](Br)[c:2]([CH3:3])o1>>CC1=C[C@@:1]2(Br)[C@@H:2](O1)[CH2:3]2
broken C3-H4; formed C1-C3, C2-H4
barrier 82.3 ± 2.1 kcal/mol

Cc1cc(Br)[c:1]([CH3:2])[o:3]1>>C/C(=C/C(Br)=[C:1]=[CH2:2])[OH:3]
broken C1-O3, C2-H4; formed O3-H4
barrier 83.5 ± 0.6 kcal/mol

Cc1c(Br)c[c:2]([CH3:1])[o:3]1>>C/C(=C(\Br)C=[C:2]=[CH2:1])[OH:3]
broken C1-H4, C2-O3; formed O3-H4
barrier 84.8 ± 0.6 kcal/mol

C[c:1]1cc(Br)c([CH3:2])o1>>C[CH:1]1C=C(Br)C(=[CH2:2])O1
broken C2-H3; formed C1-H3
barrier 88.0 ± 0.6 kcal/mol

C[c:2]1oc([CH3:1])cc1Br>>C[CH:2]1OC(=[CH2:1])C=C1Br
broken C1-H3; formed C2-H3
barrier 88.0 ± 0.6 kcal/mol

Cc1[cH:1]c(Br)[c:2]([CH3:3])[o:4]1>>CC([CH2:1]C(Br)=[C:2]=[CH2:3])=[O:4]
broken C2-O4, C3-H5; formed C1-H5
barrier 110.5 ± 0.6 kcal/mol

ClC[SiH2-:1]([Cl:2])[O:3][OH:4]>>ClC[SiH2-:1]([O:3][Cl:2])[OH:4]
broken Si1-Cl2, O3-O4; formed Si1-O4, Cl2-O3
barrier 23.9 ± 0.5 kcal/mol

Cl[SiH2-:1](O[OH:3])[CH2:2]Cl>>Cl[CH3:2].Cl[SiH2-:1]1O[O:3]1
broken Si1-C2, O3-H4; formed Si1-O3, C2-H4
barrier 28.9 ± 0.4 kcal/mol

Cl[SiH2-:1]([CH2:2]Cl)[O:3][OH:4]>>Cl[SiH2-:1]([O:3][CH2:2]Cl)[OH:4]
broken Si1-C2, O3-O4; formed Si1-O4, C2-O3
barrier 30.7 ± 0.5 kcal/mol

Br[N:3]=[C:4]1CC1.OC1=[N:1]C(O)[CH2:2]1>>OC1=[CH:2]C(O)[N:1]1[C:4]1([NH:3]Br)CC1
broken C2-H5; formed N1-C4, H5-N3
barrier 30.9 ± 0.8 kcal/mol

Br[N:3]=C1C[CH2:4]1.OC1C[C:1](O)=[N:2]1>>O[C@@H]1C[C@@:1](O)([N:3](Br)C2=[CH:4]C2)[NH:2]1
broken C4-H5; formed C1-N3, N2-H5
barrier 38.5 ± 0.8 kcal/mol

FC[C@H]1CC[C@H:2]([CH3:1])[O:3]1>>FCC(CC[CH:2]=[CH2:1])[OH:3]
broken C1-H4, C2-O3; formed O3-H4
barrier 67.0 ± 0.6 kcal/mol

C[C@H:1]1CC[C@H:2](CF)[O:3]1>>C[CH2:1]CC[C:2](CF)=[O:3]
broken C1-O3, C2-H4; formed C1-H4
barrier 89.5 ± 2.1 kcal/mol